Computed activation energies (gas phase, no zero-point energy; relative to separate molecules; ±0.8 kcal/mol)

reaction, barrier (kcal/mol)
C#CNC(=C)N.CB1OCS1>>C=C=NC(=C)N.CB1OCS1,53.1